Calculated reaction energies (electronic energies, gas phase; products apart; closed-shell steps only; ±3 kJ/mol)

reaction, reaction energy (kJ/mol)
O/C(=C(\F)Cl)C1(O)NO1 >> [O-]/[NH+]=C(O)\C(O)=C(\F)Cl  -31
O/C(=C(\F)Cl)C1(O)NO1 >> [O-]/[NH+]=C(O)/C(O)=C(/F)Cl  -50
C=C(C)NCC(C)O >> CC(C)=NCC(C)O  -20
C=C(C)NCC(C)O >> C=C(C)N/C=C/C.O  51
C=C(C)NCC(C)O >> C[C@@H]1CN[C@@H](C)CO1  -25
C=C(C)NCC(C)O >> C=C(C)NC.CC=O  67
CCC(C)(C)C#CSC >> C=C.CSC=C=C(C)C  111
CCC(C)(C)C#CSC >> CCC(C)(C)C(C)=C=S  -57
CCC(C)(C)C#CSC >> C#CSC.CC=C(C)C  111
CCC(C)(C)C#CSC >> C#CSC.C=C(C)CC  115